Loss of hydrogen fluoride: 15 computed examples (gas phase, no zero-point energy; products apart; closed-shell steps only; from a machine-learned potential)

barrier, reaction energy in kJ/mol
C#CNC(=S)C(N)(F)Cl | C#C/N=C(\[S-])C(=[NH2+])Cl.F | 109 ± 3 | 100 ± 3
CC(F)/C(Cl)=C\O | C/C=C(\Cl)C=O.F | 115 ± 2 | 12 ± 2
C[C@H](O)S[C@H](O)C(=O)F | C[C@@H]1OC(=O)[C@@H](O)S1.F | 165 ± 3 | 7 ± 3
CCC(N)(F)CN=S | CCC(=N)CN=S.F | 168 ± 9 | 58 ± 9
F[C@]1(S)SCO[C@@H]1Cl | F.S=C1SCOC1Cl | 183 ± 2 | -6 ± 2
C[C@H]1O/C1=N\[C@@H](O)F | CC1O/C1=N\C=O.F | 187 ± 2 | 40 ± 2
C/C=N\C(C)(C)F | C=CN=C(C)C.F | 207 ± 2 | 64 ± 2
C=CC(CF)C(C)=N | C=CC(=C)C(C)=N.F | 255 ± 2 | 36 ± 2
C=C(F)N1COC=N1 | C#CN1COC=N1.F | 258 ± 2 | 148 ± 2
O=N[C@]1(Cl)CC[C@@H](Cl)C1(F)F | F.O=NC1(Cl)CCC(Cl)=C1F | 277 ± 3 | 67 ± 3
CCC(=S)OCCF | C=COC(=S)CC.F | 283 ± 2 | 53 ± 2
CCCOC(=S)CC(F)(F)F | CCCOC(=S)C=C(F)F.F | 301 ± 3 | 121 ± 3
OCC(F)F | F.FC1CO1 | 303 ± 2 | 119 ± 1
OCCCC(=S)OCC(F)F | F.OCCCC(=S)O/C=C/F | 310 ± 3 | 100 ± 3
C=C(C)CC(=S)OCCF | C=COC(=S)CC(=C)C.F | 318 ± 3 | 53 ± 3